Lowest calculated barriers found (electronic energies, gas phase; products apart; closed-shell steps only; machine-learned potential)

product, barrier, reaction energy (eV)

CNC(C)/N=N\CC(C)C
C/C=N/N=C/C(C)C.CN	1.74 ± 0.03	0.08 ± 0.03  (loss of methylamine)

---

C[C@@H]1NN1S[C@@H](C)ON
C/C(N)=N\SC(C)ON	1.87 ± 0.09	-1.88 ± 0.03
C=CSN1NC1C.NO	2.97 ± 0.03	0.94 ± 0.03

---

CC(=O)CCC(O)OC(C)=O
CC(=O)CCC=O.CC(=O)O	0.95 ± 0.02	0.48 ± 0.02  (loss of acetic acid)
CC(=O)C/C=C/O.CC(=O)O	2.18 ± 0.02	0.94 ± 0.02  (loss of acetic acid)
C.CC(=O)OC1CCC(=O)O1	3.21 ± 0.02	-0.07 ± 0.02  (loss of methane)
C=C=O.CC(=O)CCC(O)O	3.29 ± 0.02	1.59 ± 0.02  (loss of ketene)
CC(=O)CCC(C)=O.O=CO	3.81 ± 0.02	0.47 ± 0.02  (loss of formic acid)

---

C=C(C)C(CC(=O)O)OC(C)=O
CC(=O)OC/C(C)=C\CC(=O)O	2.03 ± 0.02	0.04 ± 0.02  ([3,3] sigmatropic shift)
CC(=O)OC/C(C)=C/CC(=O)O	2.14 ± 0.02	0.07 ± 0.02  ([3,3] sigmatropic shift)
C=C(C)[C@@H]1C=C(O)O[C@@](C)(O)O1	2.14 ± 0.02	1.29 ± 0.02
C=C(C)C(O)CC(=O)OC(C)=O	2.41 ± 0.02	0.55 ± 0.02
C=C1CC(O)(O)CC1OC(C)=O	2.56 ± 0.02	0.42 ± 0.02
C=C1CO[C@@H](C)O[C@@H]1CC(=O)O	3.22 ± 0.02	0.85 ± 0.02
C=C(C)C(O)CC(=O)O.C=C=O	3.32 ± 0.02	1.70 ± 0.02  (loss of ketene)